[1,3] shift of a group: 15 computed examples (electronic energies, gas phase; closed-shell steps only; from a machine-learned potential)

(barrier, reaction energy; kJ/mol)
CC/C(=N\C)OC → CCC(=O)N(C)C: 229 ± 2, -74 ± 2
COP(C=S)C(=O)F → CO/P=C(\F)OC=S: 260 ± 2, +125 ± 2
COCC/N=C(\C)OC → COCCN(C)C(C)=O: 231 ± 3, -72 ± 3
CN1C=CCN1CO → C/N=C/C1CN1CO: 209 ± 9, +3 ± 3
C=C1CC(SC#N)CN1 → C=C1CC(N=C=S)CN1: 285 ± 3, -16 ± 3
C/N=C(\CCN)OC → CN(C)C(=O)CCN: 235 ± 2, -75 ± 2
CCC(C#N)C=S → CCC=C=NC=S: 309 ± 2, +106 ± 2
CO/C(N)=C(/C)CSC → CSCC(C)(C)C(N)=O: 220 ± 9, -149 ± 3
CO/C=C1/C=CC(C)CN1O → CO[C@H](O)C1=NC[C@H](C)C=C1: 183 ± 3, -187 ± 3
CO/C(C[N+](=O)[O-])=N/CC1CC1 → C=[N+]([O-])O/C(=N\CC1CC1)OC: 303 ± 4, +77 ± 4
C/N=C(\CC(C)(C)C)OC → CN(C)C(=O)CC(C)(C)C: 229 ± 3, -68 ± 3
CO/C(C[N+](=O)[O-])=N\CCO → C=[N+]([O-])O/C(=N/CCO)OC: 319 ± 3, +76 ± 3
CC(C)(C#N)C#CCF → C=C=C(F)C(C)(C)C#N: 278 ± 3, -5 ± 3
C/N=C(\CC1CO1)OC → CN(C)C(=O)CC1CO1: 228 ± 3, -75 ± 3
C#CC(F)SC → CSC=C=CF: 249 ± 2, -11 ± 2